Calculated barriers (electronic energies, gas phase; relative to separate molecules; closed-shell steps only; from a machine-learned potential)

reaction, barrier (kcal/mol)
C#CC1=C(C)C(C)(N)CO1 -> C#CC(=O)[C@@]1(C)C[C@]1(C)N | 63 ± 1
C#CC1=C(C)C(C)(N)CO1 -> C#C[C@@]12C[C@@H]1[C@](C)(N)CO2 | 76 ± 2
C#CC1=C(C)C(C)(N)CO1 -> C=C=C1OC[C@@]2(N)C[C@@]12C | 86 ± 1
C#CC1=C(C)C(C)(N)CO1 -> C#C/C=C(\C)C(C)(N)C=O | 94 ± 2
CC[C@@](C)(S)[C@@H](C)C(C)=O -> CC[C@@]1(C)S[C@](C)(O)[C@@H]1C | 42 ± 1
CC[C@@](C)(S)[C@@H](C)C(C)=O -> C/C=C(/C)O.C=C(S)CC | 62 ± 1
CC[C@@](C)(S)[C@@H](C)C(C)=O -> C/C=C(/C)C(C)C(C)=O.S | 64 ± 1
CC[C@@](C)(S)[C@@H](C)C(C)=O -> CCC(C)=O.CCC(C)=S | 76 ± 1
CC[C@@](C)(S)[C@@H](C)C(C)=O -> CC.CC(=O)C(C)C(C)=S | 76 ± 1
CC[C@@](C)(S)[C@@H](C)C(C)=O -> C.CCC(=S)C(C)C(C)=O | 87 ± 2
CC[C@@](C)(S)[C@@H](C)C(C)=O -> C=C=O.CCC(C)(S)CC | 96 ± 1
CC(=S)C(O)(O)CBO -> C=C(O)C(C)=S.OBO | 33 ± 1
CC(=S)C(O)(O)CBO -> CC(=S)C(=O)CBO.O | 40 ± 1
CC(=S)C(O)(O)CBO -> CBO.CC(=S)C(=O)O | 83 ± 1
CC(S)=C(N)N.NC1(N)CC1Cl -> CC(S)C(N)=[NH2+].NC1(N)C=C1.[Cl-] | 47 ± 1
CC1(C)C[SiH2]CCC1=O -> CC(=O)C1(C)CC[SiH2]C1 | 73 ± 1
CC1(C)C[SiH2]CCC1=O -> CC1(C)C[SiH]1CCC=O | 79 ± 1
CC1(C)C[SiH2]CCC1=O -> C=C[SiH2]CC(C)(C)C=O | 81 ± 1
CC1(C)C[SiH2]CCC1=O -> CC(C)=C[SiH2]CCC=O | 82 ± 1
CC1(C)C[SiH2]CCC1=O -> C=C(C)C[SiH2]CCC=O | 88 ± 1
CC1(C)C[SiH2]CCC1=O -> C=C(C)C(=O)CC[SiH2]C | 105 ± 1
C#CC/C(=C(/F)C#N)C(C)C -> C#C/C=C(/C(F)=C=N)C(C)C | 60 ± 1
C[C@@H]1CC[C@H]1C=O -> C=CCC/C=C/O | 54 ± 1
C[C@@H]1CC[C@H]1C=O -> C=CC.C=CC=O | 57 ± 2
C[C@@H]1CC[C@H]1C=O -> CC1CC/C1=C\O | 74 ± 1
C[C@@H]1CC[C@H]1C=O -> C=O.CC1=CCC1 | 75 ± 1
N[C@@H]1CC[C@H]1C1CC1 -> N=CCCCC1CC1 | 60 ± 2
N[C@@H]1CC[C@H]1C1CC1 -> CCC(C=N)C1CC1 | 89 ± 1
c1ccc(OC2CCC2)cc1 -> C1=CCC1.O=C1C=CC=CC1 | 63 ± 1
c1ccc(OC2CCC2)cc1 -> C=C.C=COc1ccccc1 | 70 ± 2
c1ccc(OC2CCC2)cc1 -> CC/C=C/Oc1ccccc1 | 80 ± 2
c1ccc(OC2CCC2)cc1 -> C=CC(C)Oc1ccccc1 | 81 ± 2
c1ccc(OC2CCC2)cc1 -> C=C(CC)Oc1ccccc1 | 85 ± 2
c1ccc(OC2CCC2)cc1 -> C1=C[C@@H]2[C@H]3CC[C@@H]3O[C@H]2C=C1 | 100 ± 2
CS(=O)(=O)[C@@H]1CC[C@H]1Cl -> C=CCl.C=CS(C)(=O)=O | 67 ± 2
CS(=O)(=O)[C@@H]1CC[C@H]1Cl -> CS(=O)(O)=C1CCC1Cl | 72 ± 1
O=CC1CCC1 -> C1=COCCC1 | 57 ± 2
O=CC1CCC1 -> CCCC=C=O | 60 ± 2
O=CC1CCC1 -> O=C1CCCC1 | 61 ± 2
O=CC1CCC1 -> C=C.C=CC=O | 69 ± 2
O=CC1CCC1 -> OC=C1CCC1 | 73 ± 1
O=CC1CCC1 -> C=CC(C)C=O | 81 ± 2
O=CC1CCC1 -> C1=CCC1.C=O | 82 ± 1
O=CC1CCC1 -> O[C@H]1[C@H]2CC[C@@H]12 | 86 ± 1
NC(=O)[C@@H]1CC[C@H]1S -> N/C(O)=C\CCC=S | 38 ± 1
NC(=O)[C@@H]1CC[C@H]1S -> N=C(O)[C@@H]1CC[C@H]1S | 47 ± 1
NC(=O)[C@@H]1CC[C@H]1S -> NC(=O)CCCC=S | 67 ± 1
NC(=O)[C@@H]1CC[C@H]1S -> NC(=O)C1=CCC1.S | 70 ± 1